Calculated reactions and barriers (gas phase, no zero-point energy; products apart)

CC(CP)[O:1][CH2:2][OH:3] → CC(CP)[OH:1].[CH2:2]=[O:3] (loss of formaldehyde): broken O1–C2, O3–H4; formed O1–H4; reaction energy 17.1 ± 0.5 kcal/mol   activation energy 48.2 ± 0.5 kcal/mol

OC[O:3][CH:2](CP)[CH3:1] → OC[OH:3].PC[CH:2]=[CH2:1] (fragmentation): broken C1–H4, C2–O3; formed O3–H4; reaction energy 17.6 ± 0.5 kcal/mol   activation energy 70.1 ± 0.5 kcal/mol

C[CH:1](CP)[O:2][CH2:3]O → C[C:1](CP)=[O:2].O[CH3:3] (loss of methanol): broken C1–H4, O2–C3; formed C3–H4; reaction energy 7.4 ± 0.5 kcal/mol   activation energy 80.2 ± 0.5 kcal/mol

CC(=N)C1CCC(=[C:1]=O)N1[SH:2] → CC(=N)C1CCC([CH:1]=O)=[N+]1[S-:2] ([1,4] hydrogen shift): broken S2–H3; formed C1–H3; reaction energy -16.3 ± 0.8 kcal/mol   activation energy 20.7 ± 0.8 kcal/mol

N=C(C1CCC(=[C:2]=O)N1S)[CH3:1] → [NH-]C(C1CCC([CH:2]=O)=[N+]1S)=[CH2:1] ([1,6] hydrogen shift): broken C1–H3; formed C2–H3; reaction energy 31.2 ± 2.2 kcal/mol   activation energy 58.1 ± 2.1 kcal/mol

CC(=N)C1CC[C:1](=C=[O:2])[N:3]1[SH:4] → CC(=N)C(CC[C:1]#C[OH:2])[N:3]=[S:4] (rearrangement): broken C1–N3, S4–H5; formed O2–H5; reaction energy 46.5 ± 2.1 kcal/mol   activation energy 62.4 ± 0.8 kcal/mol